Computed activation energies (electronic energies, gas phase; closed-shell steps only; from a machine-learned potential)

**CC(=O)CC#CCC1CC1**
  Cc1ccc(CC2CC2)o1   barrier 254 ± 2 kJ/mol
  C=C(O)CC#CCC1CC1   barrier 296 ± 2 kJ/mol  ([1,3] hydrogen shift)
  C=C=O.CC#CCC1CC1   barrier 374 ± 2 kJ/mol  (loss of ketene)

**CC#Cc1ccc(C(F)(F)F)cc1**
  C=C=C=C1C=CC(C(F)(F)F)=CC1   barrier 352 ± 4 kJ/mol  ([1,5] hydrogen shift)

**CC#Cc1ccccc1**
  C=C=C=C1C=CC=CC1   barrier 352 ± 2 kJ/mol  ([1,5] hydrogen shift)
  C=C=C1C2=CC=CCC12   barrier 493 ± 2 kJ/mol

**COCC#CC(N)=O**
  C=C=CC(N)=O.C=O   barrier 190 ± 2 kJ/mol  (loss of formaldehyde)
  COCC#CC(=N)O   barrier 197 ± 2 kJ/mol  ([1,3] hydrogen shift)
  COC=C=C=C(N)O   barrier 233 ± 2 kJ/mol  ([1,5] hydrogen shift)
  COCC(N)=C=C=O   barrier 266 ± 2 kJ/mol  ([1,3] shift of a group)
  COC=C=C=C=O.N   barrier 298 ± 2 kJ/mol  (loss of ammonia)
  C#CCOC.N=C=O   barrier 303 ± 2 kJ/mol  (loss of isocyanic acid)

**CC(=O)CC#CS**
  CC1(O)CC1=C=S   barrier 142 ± 2 kJ/mol
  CC(=O)CC=C=S   barrier 187 ± 2 kJ/mol
  C=C=C(S)C(C)=O   barrier 246 ± 2 kJ/mol  ([1,3] shift of a group)
  Cc1ccc(S)o1   barrier 255 ± 2 kJ/mol
  C/C(O)=C\C#CS   barrier 257 ± 2 kJ/mol  ([1,3] hydrogen shift)
  CC1C=C=C(S)O1   barrier 274 ± 2 kJ/mol
  C=C=CS.C=C=O   barrier 290 ± 2 kJ/mol  (loss of ketene)

**Cc1ccc(C#CCCC(=O)O)cc1**
  Cc1ccc(C2=CCCC(=O)O2)cc1   barrier 336 ± 2 kJ/mol